Dissociation, calculated reaction energy and barrier (electronic energies, gas phase; products in contact; closed-shell steps only; machine-learned potential)

(reaction energy, barrier; kcal/mol)
COC1(C)CC#[N+][C-]1C#N | CC1=C(C#N)[N+]#CC1.C[O-] | 27.0 ± 2.1 | 36.0 ± 2.2
CC1=CC1(O)SS | CC1=CC1=[OH+].[S-]S | 29.8 ± 0.5 | 30.8 ± 0.5
CP1C=NC1(C)SOO | CP1C=NC1(C)[S+]=O.[OH-] | 9.6 ± 2.1 | 11.6 ± 2.1
CN(OCS)C(F)CBr | C=[SH+].CN([O-])C(F)CBr | 53.8 ± 2.1 | 55.9 ± 2.1
N/C=C\C(Cl)CO | [Cl-].[NH2+]=C/C=C\CO | 11.1 ± 0.5 | 20.6 ± 0.5